Hydrogen shift, calculated (gas phase, electronic energies; closed-shell steps only)

reaction energy, barrier in kJ/mol
FC1=C2SC2C1 → FC1=C2[SH+]C2[CH-]1: 92 ± 2, 171 ± 2
C/C=C1\NCCC1OC → C/C=C1\[NH2+]CC[C-]1OC: 275 ± 3, 352 ± 3
CC1CC2=CN2C1 → CC1[CH-][N+]2=C(C1)C2: 28 ± 2, 177 ± 2
FC1=[S+][BH2-][SiH2]CC1=S → FC1SB[SiH2]CC1=S: -130 ± 2, 82 ± 2
CC[C@@]12CN[C@]1(C)C2 → CC[C@]12[CH-][C@@]1(C)[NH2+]C2: 263 ± 2, 294 ± 2
C/N=C1\C=NNCC1=N → C[N-]c1c[nH][nH+]cc1=N: 134 ± 3, 358 ± 3
C=CCCC(C=C)c1ccc(N)cc1 → C=CCCC(C=C)C1=CCC(=N)C=C1: 112 ± 4, 342 ± 4
O=C1CCN=NC1=O → O=C1N=[NH+]CC=C1[O-]: 120 ± 9, 249 ± 2
CCC1=C(C)CCNN1 → CCC1=C(C)[CH-]CN[NH2+]1: 249 ± 3, 258 ± 3
O/C(CCc1ccccc1)=C1/C=CC=[S+]1 → O=C(CCc1ccccc1)c1ccc[sH+]1: 147 ± 4, 190 ± 4